Easiest reactions found, calculated (gas phase, no zero-point energy; reactants and products apart; closed-shell steps only)

From C=C(C)O[SiH2]CN

| product | barrier (kcal/mol) | reaction energy (kcal/mol) |
|---|---|---|
| CC1(C)NC[SiH2]O1 | 57.7 ± 0.5 | -15.8 ± 0.5 |
| C1N[SiH2]1.CC(C)=O | 61.3 ± 0.5 | +40.0 ± 0.5 |
| CC(C)=[O+][SiH-]CN | 64.0 ± 0.5 | +40.8 ± 0.5 |
| C=C(C)O[SiH]1CN1.[H][H] | 73.8 ± 0.6 | +34.2 ± 0.5 |
| C#CC.NC[SiH2]O | 80.8 ± 0.5 | +29.2 ± 0.5 |
| C=C=C.NC[SiH2]O | 81.6 ± 0.5 | +30.6 ± 0.5 |
| C=CC.NC[SiH]=O | 81.8 ± 0.5 | +29.4 ± 0.5 |
| C=C(C)[O+]=[SiH-].C=N.[H][H] | 87.9 ± 0.5 | +75.4 ± 0.5 |

From FCC1NS1

| product | barrier (kcal/mol) | reaction energy (kcal/mol) |
|---|---|---|
| FC/C=[NH+]/[S-] | 29.1 ± 0.3 | +0.9 ± 0.3 |
| FC/C=[NH+]\[S-] | 29.9 ± 0.3 | -1.8 ± 0.3 |
| CC1(F)NS1 | 93.7 ± 0.4 | -6.7 ± 0.3 |

From OCCCC#CS

| product | barrier (kcal/mol) | reaction energy (kcal/mol) |
|---|---|---|
| OCCCC=C=S | 45.2 ± 0.5 | -11.5 ± 0.5 |
| S/C=C1\CCCO1 | 52.0 ± 0.5 | -27.7 ± 0.5 |
| C=CCC#CS.O | 72.4 ± 0.5 | +12.3 ± 0.5 |
| SC1=CCCCO1 | 78.7 ± 0.5 | -29.4 ± 0.5 |

From NC(=O)/C=[O+]\CC(F)F

| product | barrier (kcal/mol) | reaction energy (kcal/mol) |
|---|---|---|
| [NH2+]=C(O)C(F)O/C=C\F | 26.2 ± 0.7 | -7.4 ± 0.7 |
| [NH2+]=C(C=O)OCC(F)F | 29.5 ± 0.6 | -17.9 ± 0.6 |
| [NH2+]=C1COCC(F)(F)O1 | 38.6 ± 0.6 | -30.2 ± 0.7 |
| N=C(O)/C=[O+]\CC(F)F | 52.7 ± 0.7 | +12.0 ± 0.6 |
| NC(O)=C=[O+]CC(F)F | 57.7 ± 0.7 | +28.3 ± 0.7 |

From C/C=C(\F)COC

| product | barrier (kcal/mol) | reaction energy (kcal/mol) |
|---|---|---|
| C=C(F)CC.C=O | 50.8 ± 0.5 | +7.8 ± 0.5 |
| C=C(F)C(C)OC | 67.7 ± 0.5 | -1.6 ± 0.5 |
| CC=C=COC.F | 76.0 ± 0.5 | +24.1 ± 0.5 |
| C=CC(=C)F.CO | 84.3 ± 0.5 | +13.8 ± 0.5 |
| CC(C)C(F)C=O | 84.3 ± 0.5 | -19.9 ± 0.5 |

From OC1=C(Cl)CC(O)C1

| product | barrier (kcal/mol) | reaction energy (kcal/mol) |
|---|---|---|
| C=C(O)C(Cl)CC=O | 66.6 ± 0.6 | +10.8 ± 0.6 |
| O.OC1=C(Cl)CC=C1 | 69.7 ± 0.6 | +10.6 ± 0.6 |
| O.OC1=C(Cl)C=CC1 | 74.5 ± 0.6 | +11.3 ± 0.6 |
| C=C(Cl)C(O)CC=O | 75.0 ± 0.6 | +11.9 ± 0.6 |
| C/C(Cl)=C(/O)CC=O | 89.0 ± 0.6 | +6.9 ± 0.6 |

From C=CC(C)(S)NNC

| product | barrier (kcal/mol) | reaction energy (kcal/mol) |
|---|---|---|
| C=CC(C)([S-])[NH2+]NC | 34.6 ± 0.6 | +19.2 ± 0.6 |
| C.C=CC(=S)NNC | 76.2 ± 0.6 | -0.7 ± 0.6 |
| C=CC(C)(N)S.C=N | 76.4 ± 0.6 | -4.3 ± 0.6 |

From O[C@@H]1C[C@H](F)O1.S=C1CCCP1

| product | barrier (kcal/mol) | reaction energy (kcal/mol) |
|---|---|---|
| F[C@H]1C[C@@H](OPCCCC=S)O1 | 70.0 ± 0.9 | -7.4 ± 0.8 |

From C=C(N)CC(C)(C)C

| product | barrier (kcal/mol) | reaction energy (kcal/mol) |
|---|---|---|
| C=C(C)C.C=C(C)N | 59.5 ± 0.6 | +21.5 ± 0.6 |
| CC(=N)CC(C)(C)C | 62.8 ± 0.6 | -3.6 ± 0.6 |
| [CH-]=C([NH3+])CC(C)(C)C | 75.9 ± 0.6 | +71.3 ± 0.6 |
| C=C([NH3+])[CH-]C(C)(C)C | 76.7 ± 0.6 | +63.3 ± 0.6 |
| CC1(C)CCC(N)C1 | 112.1 ± 0.7 | -8.9 ± 0.6 |

From C=CC(=C)C(C)(N)Cl

| product | barrier (kcal/mol) | reaction energy (kcal/mol) |
|---|---|---|
| C=CC(=C)C(C)=N.Cl | 18.8 ± 0.6 | +12.8 ± 0.6 |
| CC(N)(Cl)C1=CCC1 | 46.6 ± 0.6 | +9.0 ± 0.6 |
| C=C=CC.CC(=N)Cl | 66.9 ± 0.6 | +28.1 ± 0.6 |

From C=C=C(F)C(C=O)C=O

| product | barrier (kcal/mol) | reaction energy (kcal/mol) |
|---|---|---|
| C=C(C=O)/C(F)=C/C=O | 54.6 ± 0.7 | -26.7 ± 0.6 |
| C=CC(F)=C(C=O)C=O | 55.2 ± 0.6 | -22.9 ± 0.6 |
| C=C1OC(C=O)C=C1F | 56.1 ± 0.7 | -23.9 ± 0.6 |
| C=C=C(F)/C(C=O)=C/O | 58.5 ± 0.6 | -10.3 ± 0.6 |
| C=C=C(F)/C(C=O)=C\O | 59.6 ± 0.6 | -4.5 ± 0.6 |
| C=C=C=C(C=O)C=O.F | 59.6 ± 0.6 | +9.1 ± 0.7 |
| C=C1OC=C(C=O)C1F | 60.3 ± 0.7 | -27.5 ± 0.7 |
| C=C=C(F)C=C=O.C=O | 63.1 ± 0.6 | +25.3 ± 0.6 |
| Cc1occ(C=O)c1F | 72.0 ± 0.7 | -39.0 ± 0.7 |

From CCC1(CON)CS1

| product | barrier (kcal/mol) | reaction energy (kcal/mol) |
|---|---|---|
| CC/C(=C\ON)CS | 57.8 ± 0.6 | +2.5 ± 0.6 |
| CC/C(=C\S)CON | 58.7 ± 2.1 | +4.1 ± 0.6 |
| CC/C(=C/ON)CS | 59.5 ± 0.6 | +2.7 ± 0.6 |
| CCC1(C=O)CS1.N | 75.4 ± 0.6 | -34.7 ± 0.6 |